Isomers by computed energy, kcal/mol (electronic energies, gas phase; best shapes found; machine-learned potential, ±0.8 kcal/mol)

BC[Si@](N)(Br)[C@@H]1CCC[C@@H]1O < BC[Si@](N)(Br)[C@H](C=O)CCC < BC[Si](N)(Br)/C(=C/O)CCC
0.0, 4.0, 9.2

---

CC[C@]1(CCl)C[C@H](N)[C@H](S)C1 < CCC(CCl)(CC=N)CCS < CC[C@@](C)(CCl)C[C@@H](S)C=N < CC[C@](C)(CCl)C[C@H](N)C=S < CCC(CCl)(CC=S)CCN
0.0, 14.9, 15.5, 16.2, 21.9

---

C/C(CCCCl)=N/CN < C=C(CCCCl)NCN < C=C(CCCCl)[N-]C[NH3+]
0.0, 2.4, 46.2

---

C/C(=C/Br)OC=O < C=C(CBr)OC=O < C=C1OCOC1Br < Br/C=C1/COCO1
0.0, 0.2, 11.0, 16.3